Computed reactions, easiest found (electronic energies, gas phase; products apart)

Reactions of CCC(=S)CC#N
  CC/C(S)=C\C#N   barrier 52.4 ± 0.5 kcal/mol; energy change -1.8 ± 0.5 kcal/mol
  CC/C(S)=C/C#N   barrier 56.2 ± 0.5 kcal/mol; energy change -3.0 ± 0.5 kcal/mol
  C/C=C(/S)CC#N   barrier 59.0 ± 0.5 kcal/mol; energy change 2.0 ± 0.5 kcal/mol
  CCC(=S)C1C=N1   barrier 75.2 ± 2.1 kcal/mol; energy change 39.2 ± 0.5 kcal/mol
  C=C=NC(=S)CC   barrier 76.8 ± 0.5 kcal/mol; energy change 24.4 ± 0.5 kcal/mol
  C=C=N.CC=C=S   barrier 77.9 ± 0.5 kcal/mol; energy change 51.5 ± 0.5 kcal/mol
  CCc1ccns1   barrier 78.0 ± 0.5 kcal/mol; energy change -14.4 ± 0.5 kcal/mol


Reactions of CP1NC[C@@](C)(O)O[C@H]1O
  CC(=O)CNP(C)C(O)O   barrier 45.0 ± 0.7 kcal/mol; energy change -0.7 ± 0.7 kcal/mol
  C/P(=C/[O-])=[NH+]\CC(C)(O)O   barrier 48.5 ± 0.7 kcal/mol; energy change -0.5 ± 0.7 kcal/mol
  C/P(=C\[O-])=[NH+]/CC(C)(O)O   barrier 51.8 ± 0.7 kcal/mol; energy change 1.8 ± 0.7 kcal/mol
  CC1=CNP(C)C(O)O1.O   barrier 73.9 ± 0.7 kcal/mol; energy change 12.2 ± 0.7 kcal/mol
  CPNCC(C)(O)OC=O   barrier 74.3 ± 0.7 kcal/mol; energy change -1.9 ± 0.7 kcal/mol
  C/C(O)=C/NP(C)C(O)O   barrier 76.5 ± 0.7 kcal/mol; energy change 10.7 ± 0.8 kcal/mol


Reactions of C=C(C)[C@@H](Br)[C@@](O)(F)Br
  Br.C=C(C)C(Br)C(=O)F   barrier 29.9 ± 0.7 kcal/mol; energy change 1.5 ± 0.7 kcal/mol
  CC(C)=CBr.O=C(F)Br   barrier 41.4 ± 0.7 kcal/mol; energy change 7.3 ± 0.6 kcal/mol
  Br.C=C(C)/C(Br)=C(/O)F   barrier 44.9 ± 0.7 kcal/mol; energy change 20.9 ± 0.6 kcal/mol
  C=C(C)C(Br)C(=O)Br.F   barrier 45.1 ± 0.6 kcal/mol; energy change 2.3 ± 0.6 kcal/mol
  CC(C)(Br)[C@@H]1O[C@]1(F)Br   barrier 51.2 ± 0.7 kcal/mol; energy change 16.6 ± 0.6 kcal/mol


Reactions of CN(N)CC(=O)O
  CN(N)C=C(O)O   barrier 53.2 ± 0.5 kcal/mol; energy change 22.9 ± 0.5 kcal/mol
  CN(C)N.O=C=O   barrier 72.8 ± 0.5 kcal/mol; energy change -4.0 ± 0.5 kcal/mol
  C=NCC(=O)O.N   barrier 75.5 ± 0.5 kcal/mol; energy change -7.1 ± 0.5 kcal/mol
  CN(N)C=C=O.O   barrier 81.4 ± 0.5 kcal/mol; energy change 43.6 ± 0.5 kcal/mol